Easiest reactions found, calculated (gas phase, no zero-point energy; products apart; closed-shell steps only; ±2 kJ/mol)

Reactions of O=C(O)NCCS
  OC1(O)NCCS1   barrier 159 kJ/mol, reaction energy 78 kJ/mol
  NCCS.O=C=O   barrier 185 kJ/mol, reaction energy 21 kJ/mol  (loss of carbon dioxide)
  OC(O)=NCCS   barrier 226 kJ/mol, reaction energy 89 kJ/mol  ([1,3] hydrogen shift)
  O.O=C=NCCS   barrier 246 kJ/mol, reaction energy 97 kJ/mol  (loss of water)
  C=CS.N=C(O)O   barrier 268 kJ/mol, reaction energy 159 kJ/mol
  O.O=C1NCCS1   barrier 275 kJ/mol, reaction energy 36 kJ/mol  (loss of water)
  C=CNC(=O)O.S   barrier 319 kJ/mol, reaction energy 75 kJ/mol  (loss of hydrogen sulfide)
  C=S.CNC(=O)O   barrier 342 kJ/mol, reaction energy 119 kJ/mol
  CC(S)NC(=O)O   barrier 373 kJ/mol, reaction energy -4 kJ/mol
  C=NC(=O)O.CS   barrier 429 kJ/mol, reaction energy 143 kJ/mol  (loss of methanethiol)

---

Reactions of CC#CO/C(O)=C1\SC1O
  CC#CO/C(O)=C(\[S-])C=[OH+]   barrier 88 kJ/mol, reaction energy -10 kJ/mol  (ring opening)
  CC#COC(O)C(=S)C=O   barrier 161 kJ/mol, reaction energy -74 kJ/mol

---

Reactions of CC(C)C/C=N/N
  CC(C)CC#N.N   barrier 252 kJ/mol, reaction energy -93 kJ/mol  (loss of ammonia)
  CC(C)CCN=N   barrier 294 kJ/mol, reaction energy 22 kJ/mol  ([1,3] hydrogen shift)